Computed reactions, easiest found (gas phase, no zero-point energy; reactants and products apart)

reaction, barrier, reaction energy (kcal/mol)
N#CC1=COCC=C1Cl>>C=C/C(Cl)=C(/C#N)C=O  21.8 ± 0.6  3.5 ± 0.6
N#CC1=COCC=C1Cl>>N#CC1=C(Cl)C=COC1  50.0 ± 0.6  -1.7 ± 0.6
N#CC1=COCC=C1Cl>>N#C[C@H]1[C@@H]2OC=C[C@]12Cl  57.7 ± 0.6  14.6 ± 0.6
N#CC1=COCC=C1Cl>>[C-]#[N+]C1=COCC=C1Cl  60.6 ± 0.6  25.0 ± 0.6
COCC(N)(C=S)SCCO>>COC[C@]1(N)S[C@@H]1SCCO  18.4 ± 0.8  -5.9 ± 0.8
COCC(N)(C=S)SCCO>>C=S.CO/C=C(/N)SCCO  55.5 ± 0.8  25.0 ± 0.8
COCC(N)(C=S)SCCO>>C=CSC(N)(C=S)COC.O  67.1 ± 0.8  11.1 ± 0.8
CNCC(N)=O>>CNCC(=N)O  47.7 ± 0.4  12.2 ± 0.4
CNCC(N)=O>>CN/C=C(\N)O  67.4 ± 0.4  23.9 ± 0.4
CNCC(N)=O>>C=C(N)O.C=N  74.0 ± 0.4  40.2 ± 0.4
CNCC(N)=O>>CNC=C=O.N  78.4 ± 0.4  44.4 ± 0.4
CNCC(N)=O>>CNC.N=C=O  91.7 ± 0.4  19.3 ± 0.4
COC(C)P.O=CC1=P23C=CC12S3>>CO[C@H](P)C[C@@]12C=CP(S1)/C2=C/O  24.8 ± 0.9  -63.1 ± 0.9